Calculated reaction energies (gas phase, electronic energies; relative to separate molecules; products apart, ions in contact; closed-shell steps only; ±0.5 kcal/mol)

product, reaction energy (kcal/mol)

From COCCC(=O)C(O)CN
COC/C=C(/O)C(O)CN	13.7  ([1,3] hydrogen shift)
C=COC.NCC(O)C=O	25.9
COCC/C(O)=C(\O)CN	5.7  ([1,3] hydrogen shift)
COCCC(=O)/C=C/N.O	4.5  (loss of water)
CN.COCCC(=O)C=O	22.7  (loss of methylamine)

* * *

From CN1CC(O)C=N1
Cn1cccn1.O	-17.0  (loss of water)
C[N+]1=NCC([O-])C1	46.4  ([1,3] hydrogen shift)
C[NH+]1CC(O)=C[N-]1	41.9  (hydrogen shift)
C=NCC(O)C=N	-3.5
[C-]#[N+]N(C)CCO	30.9
CN1CC(O)[C]N1	38.7  ([1,2] hydrogen shift)
CN1C[C@H]2O[C@H]2N1	24.9
CN1N=CCC1O	-5.0

* * *

From C/C=C(\C#COC)C1CO1
C=CC(=C=COC)C1CO1	-5.2  ([1,5] hydrogen shift)
C/C=C(\C#COC)CC=O	-22.2
CC/C(C#COC)=C\C=O	-23.4

* * *

From CC1=CC1ONCCl
C=NOC1C=C1C.Cl	8.0  (loss of hydrogen chloride)
CC1C=C1.O=NCCl	30.7
CC1=CC1O.N=CCl	-21.4

* * *

From C#CC(N)=C=CC
C=CC1=C(N)C1=C	-2.7
C=C=C(N)C#CC	-2.8  ([1,5] hydrogen shift)
C#C/C(N)=C\C=C	-18.5  ([1,3] hydrogen shift)
C/C=C1/C=CC1=N	-25.4

* * *

From C#CC1(CS)[SiH2]P1
SCC1=C=C[SiH2]P1	3.8  ([1,3] shift of a group)
SCC1=C=CP[SiH2]1	5.0  ([1,3] shift of a group)
C#CC(=P)CS[SiH3]	-7.8
C1SCC2=C1[SiH2]P2	-41.8
C=C=C1CSP[SiH2]1	-36.8
C=C=C1C[SH+][SiH-]P1	-0.6

* * *

From C=CCC=O.[CH2-][S+](C)C
C=C/C=C/[O-].C[S+](C)C	0.7  (hydrogen transfer between molecules)

* * *

From CC#COC1=NN2[C@@H](F)[C@@H]12
CC#COC1=CC(F)N=N1	-36.5  (ring opening)
CC#COC1=N/[N+](=C\F)[CH-]1	18.4  (ring opening)
CC#COC1N=N/C1=C/F	-8.9